Easiest computed reactions found for CC(=O)/C=C/S(C)=O, by partner (gas phase, electronic energies; reactants and products apart; machine-learned potential, ±0.03 eV)

| partner | products | barrier (eV) | reaction energy (eV) |
|---|---|---|---|
| methanol | CO/C=C/C(C)=O.CSO | 1.33 | -0.20 |
| hydrogen sulfide | CC(=O)/C=C/S.CSO | 1.29 | -0.18 |
| imidazole | CC(=O)C([CH-][S+](C)O)n1ccnc1 | 1.63 | 0.33 |
| hydroxylamine | C/C(O)=C/C(NO)S(C)=O | 0.61 | -0.60 |
| 1,3-butadiene | C/C=C\C/C(=C\S(C)=O)C(C)=O | 1.66 | -0.99 |